Isomers, calculated energies in kcal/mol (gas phase, electronic energies; best shapes found)

CN(CC(N)=O)C(=O)CB(O)O  0.0
CN(CC(=N)O)C(=O)CB(O)O  10.9 ± 0.8
CN(CC(N)=O)/C(O)=C/B(O)O  14.2 ± 0.8
CN1CC(=N)OC1(O)CB(O)O  22.2 ± 0.8
C/[N+](CC(=N)[O-])=C(\O)CB(O)O  54.1 ± 0.9

---

CC(=O)N(C)Cc1ccc(C#N)cc1  0.0
C=C1OC2(C=CC(C#N)=CC2)CN1C  44.8 ± 1.0
CN1CC2=C[C@@H]3O[C@@]1(C)[C@H]2C=C3C#N  69.8 ± 1.0

---

N=NC(=O)C=O  0.0
O=C1N=NC1O  4.1 ± 0.4
[O-]C1=N[NH+]=C1O  26.5 ± 0.4

---

NC1=CN=CC(C=O)N1  0.0
NC1(C=O)C=NC=CN1  0.8 ± 0.6
NC1(C=O)CN=CC=N1  4.4 ± 0.6
N[C@@]12C=N[C@@H](C=N1)[C@H]2O  5.7 ± 0.6
N=C/C=N\C=C(/N)C=O  10.2 ± 0.6
N=C/C=N\C=C(\N)C=O  10.9 ± 0.6
N[C@@]12N[C@H]3C=N[C@@H]1[C@@H]2O3  16.9 ± 0.6
N=CC/N=C\C(=N)C=O  22.3 ± 0.6

---

NN(CF)P(F)C=O  0.0
NN(CF)PC(=O)F  8.7 ± 0.6
NN(CF)/P=C(/O)F  31.2 ± 0.6
[NH3+]N(CF)/P=C(/[O-])F  31.8 ± 0.6
N[NH+]([CH-]F)PC(=O)F  75.8 ± 0.6

---

CCC1(N)CCCO1  0.0
CCCOC(=N)CC  3.7 ± 0.6
CC1(CN)CCCO1  4.6 ± 0.6
CCC(=N)CCCO  8.3 ± 0.6
C=CCC(N)(O)CC  9.8 ± 0.6
C/C=C(\N)CCCO  11.8 ± 0.6